Isomers by computed energy, kcal/mol (gas phase, electronic energies; best shapes found; ±0.6 kcal/mol)

isomer,energy
CC(=O)ON/C(S)=C/N,0.0
CC(=O)ON[C@@H]1S[C@H]1N,0.7
C[C@@H]1ONC(=S)[C@@H](N)O1,3.0
C[C@@H]1ON=C(S)[C@@H](N)O1,4.8
C=CONC(=S)C(N)O,18.9